Easiest reactions found, calculated (electronic energies, gas phase; reactants and products apart; closed-shell steps only)

From C=CC=C.CN(C)/C=C/c1ccco1
1. C=C[C@@H]1C[C@H](N(C)C)C=C2OC=C[C@@H]21; barrier 27.6 ± 1.0 kcal/mol, energy change -11.7 ± 1.0 kcal/mol  ([4+2] cycloaddition)

From CO[C@@](C)(CN)[C@H](C)Br
1. C=C(CN)C(C)Br.CO; barrier 68.0 ± 0.6 kcal/mol, energy change 17.0 ± 0.6 kcal/mol  (loss of methanol)
2. C/C(=C\N)C(C)Br.CO; barrier 70.0 ± 0.6 kcal/mol, energy change 9.4 ± 0.7 kcal/mol  (loss of methanol)
3. CNC[C@](C)(O)[C@H](C)Br; barrier 76.9 ± 0.6 kcal/mol, energy change -6.4 ± 0.6 kcal/mol

From O=C=CS.O=CO
1. O=COC(=O)CS; barrier 15.9 ± 0.5 kcal/mol, energy change -23.0 ± 0.5 kcal/mol  (addition)
2. O=C(C=S)C(O)O; barrier 34.5 ± 0.5 kcal/mol, energy change -1.1 ± 0.5 kcal/mol  (addition)
3. O=C=CSC(O)O; barrier 38.2 ± 0.5 kcal/mol, energy change 0.7 ± 0.5 kcal/mol  (addition)
4. O=CO/C(O)=C\S; barrier 44.0 ± 0.5 kcal/mol, energy change -5.9 ± 0.5 kcal/mol  (addition)
5. O=C(C=S)OCO; barrier 44.4 ± 0.5 kcal/mol, energy change -9.1 ± 0.5 kcal/mol  (addition)
6. O=COCS.[C-]#[O+]; barrier 50.1 ± 0.5 kcal/mol, energy change -13.9 ± 0.5 kcal/mol

From CCO.CN(C)/C=C/Cl
1. CCOC(CCl)N(C)C; barrier 38.8 ± 0.6 kcal/mol, energy change -17.2 ± 0.7 kcal/mol  (addition)
2. CCOC(Cl)CN(C)C; barrier 62.8 ± 0.6 kcal/mol, energy change -16.0 ± 0.7 kcal/mol  (addition)

From C=CN(C)C.O=C=CCF
1. C[N+]1(C)[CH-]CC(CF)C1=O; barrier 38.1 ± 0.7 kcal/mol, energy change 14.7 ± 0.7 kcal/mol  ([3+2] cycloaddition)
2. CC(C(=O)/C=C/F)N(C)C; barrier 44.0 ± 0.7 kcal/mol, energy change -25.5 ± 0.7 kcal/mol  (addition)
3. CC(C(=O)/C=C\F)N(C)C; barrier 44.5 ± 0.8 kcal/mol, energy change -22.5 ± 0.7 kcal/mol  (addition)
4. CN(C)CCOC#CCF; barrier 58.5 ± 0.7 kcal/mol, energy change 22.1 ± 0.7 kcal/mol  (addition)

From O=C=CC(F)F.P
1. O/C(P)=C\C(F)F; barrier 35.4 ± 0.5 kcal/mol, energy change -17.6 ± 0.5 kcal/mol  (addition)
2. O=CC(P)C(F)F; barrier 43.6 ± 0.5 kcal/mol, energy change -23.8 ± 0.5 kcal/mol  (addition)
3. O=C(P)CC(F)F; barrier 48.2 ± 0.5 kcal/mol, energy change -26.9 ± 0.5 kcal/mol  (addition)

From CBC.CN(C)/C=C\CCl
1. CB(C)C(CCl)CN(C)C; barrier 5.0 ± 0.7 kcal/mol, energy change -30.7 ± 0.7 kcal/mol  (addition)

From C/N=C/C(NC)=C(\O)CO
1. CN/C=C(/NC)C(=O)CO; barrier 2.7 ± 0.7 kcal/mol, energy change -7.3 ± 0.7 kcal/mol  ([1,5] hydrogen shift)
2. C/N=C/[C@@H](NC)[C@]1(O)CO1; barrier 77.0 ± 0.7 kcal/mol, energy change 17.4 ± 0.7 kcal/mol
3. C/N=C/C(=C=O)NC.CO; barrier 104.1 ± 0.7 kcal/mol, energy change 32.2 ± 0.7 kcal/mol  (loss of methanol)

From C=C=C(C(=O)F)C1CC1=C=O
1. C=C1C=C(C(=O)F)C(=C)C1=O; barrier 26.3 ± 0.8 kcal/mol, energy change -59.0 ± 0.8 kcal/mol  ([3,3] sigmatropic shift)
2. O=C(F)C#CCC(=O)C1=CC1; barrier 49.7 ± 0.8 kcal/mol, energy change 20.3 ± 0.8 kcal/mol  ([3,3] sigmatropic shift)

From C=CC1(F)NC(=N)O1
1. C=CC(=O)F.N=C=N; barrier 35.0 ± 0.6 kcal/mol, energy change -1.4 ± 0.6 kcal/mol  (retro-[2+2] cycloaddition)
2. C=CC(=N)F.N=C=O; barrier 37.1 ± 0.6 kcal/mol, energy change -9.6 ± 0.6 kcal/mol  (retro-[2+2] cycloaddition)

From C#N.CN(C)/C=C\CN
1. C=NC(/C=C/N)N(C)C; barrier 38.5 ± 0.6 kcal/mol, energy change -8.8 ± 0.6 kcal/mol  (addition)
2. CN(C)C(C=N)/C=C/N; barrier 39.6 ± 0.6 kcal/mol, energy change -13.8 ± 0.6 kcal/mol  (addition)

From CN(C)/C=C/B(O)O.CS
1. CSC(CB(O)O)N(C)C; barrier 31.3 ± 0.7 kcal/mol, energy change -10.8 ± 0.7 kcal/mol  (addition)
2. C[C@@H](B(O)O)[C@@H](S)N(C)C; barrier 76.3 ± 2.1 kcal/mol, energy change -14.2 ± 0.7 kcal/mol